Calculated reaction energies (electronic energies, gas phase; relative to separate molecules; products apart, ions in contact; closed-shell steps only; from a machine-learned potential)

CNC1=C[O:1][C:2]1=N>>CNC(C=[O:1])=[C:2]=N
broken O1–C2
ΔE = -70 ± 2 kJ/mol

CN[C:1]1=[CH:2][O:3][C:4]1=N>>CN[C:1]#[CH:2].N=[C:4]=[O:3]
broken C1–C4, C2–O3
ΔE = -21 ± 2 kJ/mol

CC#CC/C(C=[CH2:1])=[O+]/[C:3](C)(C)[CH3:2]>>CC#CCC1=C[CH2:1][C:3](C)(C)O1.[CH3+:2]
broken C2–C3; formed C1–C3
ΔE = 240 ± 9 kJ/mol

Cl[C@@]1(Br)C[C@H:1]2O[C@@H:2]12>>ClC1(Br)C[CH:1]=[O+][CH-:2]1
broken C1–C2
ΔE = 67 ± 3 kJ/mol

Cl[C@@]1(Br)[CH2:1][C@H:2]2[O:3][C@@H:4]12>>Cl[C@@]1(Br)[CH2:1][C@@H:4]1[CH:2]=[O:3]
broken C1–C2, O3–C4; formed C1–C4
ΔE = -75 ± 2 kJ/mol

Cl[C@:1]1([Br:2])[C@@H]2O[C@@H]2[CH2:3]1>>Cl[C:1]1=[CH:3][C@H]2O[C@H]21.[BrH:2]
broken C1–Br2, C3–H4; formed Br2–H4
ΔE = 148 ± 2 kJ/mol

Cl[C@@:1]1([Br:2])C[C@@H:3]2[C@H]1[O:4]2>>Cl[C@:1]12C[C@H:3]([Br:2])[C@H]1[O:4]2
broken C1–Br2, C3–O4; formed C1–O4, Br2–C3
ΔE = -10 ± 2 kJ/mol

Cl[C@@]1(Br)C[C@H:1]2O[C@@H:2]12>>ClC1(Br)C[C:1]O[CH2:2]1
broken C1–C2, C1–H3; formed C2–H3
ΔE = 58 ± 2 kJ/mol

Cl[C@]1(Br)[C@H]2[C@@H:2]([CH2:1]1)[O:3]2>>Cl[C@]1(Br)[C@H]([OH:3])[CH:2]=[CH:1]1
broken C1–H4, C2–O3; formed O3–H4
ΔE = -55 ± 2 kJ/mol

CCC(C)NC[CH2:1][O:2][NH2:3]>>CCC(C)NC[CH2:1][NH2+:3][O-:2]
broken C1–O2; formed C1–N3
ΔE = 47 ± 3 kJ/mol

CC[CH:1]([CH3:2])[NH:3]CCON>>CC/[CH:1]=[N:3]/CCON.[CH4:2]
broken C1–C2, N3–H4; formed C2–H4
ΔE = 51 ± 3 kJ/mol

C/[CH:1]=[N:2]\NCF.C1O[CH:4](N=[O:3])S1>>C[CH:1]([NH:2]NCF)[O:3]/N=[C:4]1/OCS1
broken C4–H5; formed C1–O3, N2–H5
ΔE = -158 ± 4 kJ/mol

CC(C)C(CO)([NH:1]C)[SH:2]>>CC(C)C(CO)([NH2+:1]C)[S-:2]
broken S2–H3; formed N1–H3
ΔE = 52 ± 3 kJ/mol

CC(C)[C:2](CO)([NH:1]C)[SH:3]>>CC(C)/[C:2](CO)=[N:1]/C.[SH2:3]
broken N1–H4, C2–S3; formed S3–H4
ΔE = 74 ± 3 kJ/mol

CN[C:1](C(C)C)([SH:2])[CH2:3]O>>CN/[C:1](C(C)C)=[CH:3]\O.[SH2:2]
broken C1–S2, C3–H4; formed S2–H4
ΔE = 74 ± 3 kJ/mol

CN[C:1](C(C)C)([SH:2])[CH2:3][OH:4]>>CN[C:1](C(C)C)([CH2:3][SH:2])[OH:4]
broken C1–S2, C3–O4; formed C1–O4, S2–C3
ΔE = -19 ± 3 kJ/mol

CN[C:1](CO)([SH:2])[CH:3](C)C>>CN[C:1](CO)=[S:2].C[CH2:3]C
broken C1–C3, S2–H4; formed C3–H4
ΔE = 3 ± 3 kJ/mol

O=C(CO)[C:2]#CNC=[CH2:1]>>O=C(CO)[C:2]1=[C-][NH+]=C[CH2:1]1
formed C1–C2
ΔE = 27 ± 3 kJ/mol

C=C[NH:1]C#CC(CO)=[O:2]>>C=C[N:1]=C=C=C(CO)[OH:2]
broken N1–H3; formed O2–H3
ΔE = 42 ± 3 kJ/mol

O=C(C#C[NH:2]C=[CH2:1])CO>>O=C(C#C/[N:2]=C/[CH3:1])CO
broken N2–H3; formed C1–H3
ΔE = -13 ± 3 kJ/mol

O=C(CO)[C:4]#[C:3][NH:2]C=[CH2:1]>>O=C(CO)[C:4]1=[CH:3][N:2]=C[CH2:1]1
broken N2–H5; formed C1–C4, C3–H5
ΔE = -162 ± 3 kJ/mol

CC1=C[CH:1](C)[N:2](C)[S:3][NH:4]1>>CC(/C=[CH:1]\C)=[NH:4].C[N:2]=[S:3]
broken C1–N2, S3–N4
ΔE = 178 ± 3 kJ/mol

CC1=CC(C)[N:1](C)S[NH:2]1>>CC1=CC(C)[NH+:1](C)S[N-:2]1
broken N2–H3; formed N1–H3
ΔE = 120 ± 3 kJ/mol

CC1=[CH:1]C(C)[N:2]([CH3:3])[S:4][NH:5]1>>CC([C@@H:1]([C@@H](C)[N:2]=[S:4])[CH3:3])=[NH:5]
broken N2–C3, S4–N5; formed C1–C3
ΔE = 67 ± 9 kJ/mol